Calculated relative energies of isomers, kJ/mol (gas phase, electronic energies; best shapes found; machine-learned potential, ±2 kJ/mol)

| isomer | energy |
|---|---|
| [NH2+]=C(CCl)c1cccs1 | 0 |
| N/C(=C\Cl)C1=[S+]CC=C1 | 93 |
| [NH3+]/C(=C/Cl)c1cccs1 | 94 |
| N=C(CCl)C1=[S+]C=CC1 | 164 |
| N=C(CCl)c1ccc[sH+]1 | 199 |

| isomer | energy |
|---|---|
| CO[C@H]1N[C@@H]1C(S)=C=O | 0 |
| CO/C=C/NC(S)=C=O | 5 |
| COC(C=N)OC#CS | 98 |
| COC(C=N)[O+]=C=C[S-] | 180 |

| isomer | energy |
|---|---|
| OB1CCC=C1S | 0 |
| OB1CCCC1=S | 16 |
| CCCC(=S)B=O | 51 |
| C=CCB(O)C=S | 95 |
| C=CCC(=S)BO | 120 |
| SC12CCCB1O2 | 225 |

| isomer | energy |
|---|---|
| CC(=[NH2+])c1ccc(C)cc1 | 0 |
| C=C(N)C1=C[CH+]C(C)=CC1 | 194 |
| CC(=N)C1C=C[C+](C)C=C1 | 209 |
| C=C(N)C1C=C[C+](C)C=C1 | 221 |

| isomer | energy |
|---|---|
| CC1(O)CCC=[NH+]1 | 0 |
| CC(=O)CCC=[NH2+] | 9 |
| [NH3+]C1CCC(=O)C1 | 21 |
| C/C(O)=C/CC=[NH2+] | 47 |
| C=C(O)CCC=[NH2+] | 59 |
| CC(=[OH+])C/C=C\N | 96 |
| CC(=[OH+])CCC=N | 147 |

| isomer | energy |
|---|---|
| C[C@]12CCNC(=O)[C@@]1(C)O2 | 0 |
| C=C1CCNC(O)=C(C)O1 | 126 |
| C=C=CCNC(O)C(C)=O | 176 |
| C=C1CC[NH2+]C([O-])=C(C)O1 | 200 |
| C=C=C(O)NCCC(=C)O | 226 |

| isomer | energy |
|---|---|
| [NH2+]=CCc1ccncc1 | 0 |
| C=c1cc[n+](=CN)cc1 | 14 |
| N/C=C\C1=CC=[N+]=CC1 | 72 |
| C1=C[C@H]2CC=[NH+][C@@H]2C=N1 | 114 |
| C1=CC2(CC=N1)CC=[NH+]2 | 166 |
| [NH3+][C@H]1C=C2C=CN=C[C@H]21 | 205 |
| C#[N+]/C=C\C(=C)CC=N | 271 |

| isomer | energy |
|---|---|
| COC1=CCC(C)P1 | 0 |
| COC1=C(C)CC1P | 100 |
| CO[C@]12P[C@H]1C[C@@H]2C | 105 |
| CO[C@]1(P)C=C[C@@H]1C | 138 |

| isomer | energy |
|---|---|
| N/C(O)=C/C=[NH2+] | 0 |
| NC(=O)CC=[NH2+] | 5 |
| N/C=C\C([NH3+])=O | 44 |
| N=C(O)CC=[NH2+] | 55 |
| NC1=CC([NH3+])O1 | 194 |

| isomer | energy |
|---|---|
| C=CC(C)C(=O)F | 0 |
| C[C@H]1C[C@H]1C(=O)F | 9 |
| CC1=CCOC1F | 35 |
| C=C/C(C)=C(\O)F | 73 |
| C[C@H]1C=C[C@]1(O)F | 107 |